Calculated barriers (gas phase, electronic energies; relative to separate molecules; closed-shell steps only; from a machine-learned potential)

{"reactant": "NC1ON=C=NC1=S", "reactions_kcal_mol": [{"product": "N#CN=C=S.NC=O", "barrier": 4.5, "error": 0.6, "type": "retro-[4+2] cycloaddition"}, {"product": "N#CN1OC(N)C1=S", "barrier": 30.1, "error": 0.6, "type": "[1,3] shift of a group"}]}
{"reactant": "C=C1OCCC1C", "reactions_kcal_mol": [{"product": "C#CC(C)CCO", "barrier": 85.9, "error": 0.3}, {"product": "C=C(O)C1CCC1", "barrier": 105.9, "error": 0.4}]}
{"reactant": "C=C(C)/C(O)=C(/C)O", "reactions_kcal_mol": [{"product": "CC(=O)C(O)=C(C)C", "barrier": 22.5, "error": 0.3, "type": "[1,5] hydrogen shift"}, {"product": "C.C=C(C)C(O)=C=O", "barrier": 90.1, "error": 0.3, "type": "loss of methane"}]}
{"reactant": "CO[C@@H](C)[C@](C)(F)PC", "reactions_kcal_mol": [{"product": "COC(C)/C(C)=P\\C.F", "barrier": 54.7, "error": 0.6, "type": "loss of hydrogen fluoride"}, {"product": "C.COC(C)/C(F)=P\\C", "barrier": 92.7, "error": 2.1, "type": "loss of methane"}]}
{"reactant": "COCC(O)CP(C)(C)=O", "reactions_kcal_mol": [{"product": "COCC1CP(C)(C)(O)O1", "barrier": 32.5, "error": 0.7}, {"product": "C=P(C)(C)O.COCC=O", "barrier": 51.1, "error": 0.7}, {"product": "COCC(O)C=P(C)(C)O", "barrier": 62.8, "error": 0.7, "type": "[1,3] hydrogen shift"}, {"product": "COC/C=C/P(C)(C)=O.O", "barrier": 72.1, "error": 0.7, "type": "loss of water"}, {"product": "C=P(C)(C)O.CO/C=C\\O", "barrier": 83.3, "error": 0.7}, {"product": "COCC=O.CP(C)(C)=O", "barrier": 93.2, "error": 0.7}, {"product": "COC.CP(C)(=O)CC=O", "barrier": 104.3, "error": 0.7}]}
{"reactant": "CON1C(=O)CC(=O)NC1=O", "reactions_kcal_mol": [{"product": "CON1C(=O)CC(O)=NC1=O", "barrier": 47.0, "error": 0.8, "type": "[1,3] hydrogen shift"}, {"product": "CON1C(=O)CC(=O)N=C1O", "barrier": 49.1, "error": 0.8, "type": "[1,3] hydrogen shift"}, {"product": "C=O.O=C1CC(O)=NC(=O)N1", "barrier": 55.3, "error": 0.8, "type": "loss of formaldehyde"}, {"product": "C=O.O=C1CC(=O)NC(O)=N1", "barrier": 56.5, "error": 0.8, "type": "loss of formaldehyde"}, {"product": "COn1c(=O)cc(O)[nH]c1=O", "barrier": 65.2, "error": 0.8, "type": "[1,3] hydrogen shift"}, {"product": "CON(C(N)=O)C(=O)C=C=O", "barrier": 73.8, "error": 0.8}, {"product": "CONC(=O)CC(=O)N=C=O", "barrier": 84.5, "error": 0.8}]}
{"reactant": "C#CCC([O-])(C=C)C=C", "reactions_kcal_mol": [{"product": "C=CC1(C=C)C[C-]=CO1", "barrier": 18.9, "error": 0.4, "type": "ring closure (ring of 5)"}, {"product": "C#CCC(O)(C=[CH-])C=C", "barrier": 21.1, "error": 0.4, "type": "[1,4] hydrogen shift"}, {"product": "[CH-]=C1CC(C=C)(C=C)O1", "barrier": 21.9, "error": 0.4, "type": "ring closure (ring of 4)"}, {"product": "[CH-]=C=CC(O)(C=C)C=C", "barrier": 30.1, "error": 0.4, "type": "[1,3] hydrogen shift"}, {"product": "[C-]#CCC(O)(C=C)C=C", "barrier": 30.8, "error": 0.4, "type": "[1,5] hydrogen shift"}]}
{"reactant": "CC(C#N)CP.CC/C(S)=C/Br", "reactions_kcal_mol": [{"product": "CCC(=S)[C@@H](Br)/N=C/[C@H](C)CP", "barrier": 39.7, "error": 0.8, "type": "addition"}, {"product": "CC/C(S)=C(/Br)C(=N)C(C)CP", "barrier": 88.7, "error": 0.8, "type": "addition"}]}
{"reactant": "CCC(Cl)(CC)OC", "reactions_kcal_mol": [{"product": "C/C=C(/CC)OC.Cl", "barrier": 33.4, "error": 0.6, "type": "loss of hydrogen chloride"}, {"product": "CCC(C)(CCl)OC", "barrier": 68.8, "error": 0.6}, {"product": "CCC(=O)CC.CCl", "barrier": 70.8, "error": 0.6, "type": "loss of chloromethane"}, {"product": "C/C=C(/Cl)CC.CO", "barrier": 74.9, "error": 0.6, "type": "loss of methanol"}, {"product": "C.C=C.CCC(=O)Cl", "barrier": 94.3, "error": 0.6}, {"product": "C=C(CC)OC.CCl", "barrier": 94.4, "error": 0.6, "type": "loss of chloromethane"}]}
{"reactant": "CCO[C@@H]1C[C@H](C)[C@H]1S", "reactions_kcal_mol": [{"product": "CCOCCC(C)C=S", "barrier": 64.7, "error": 0.6}, {"product": "CCCC(C=S)OCC", "barrier": 68.0, "error": 0.6}, {"product": "CCC/C(=C/S)OCC", "barrier": 82.3, "error": 2.1}]}
{"reactant": "CC(PN)C(C)(C)C#N", "reactions_kcal_mol": [{"product": "CC(=P)C(C)(C)C#N.N", "barrier": 61.1, "error": 0.7, "type": "loss of ammonia"}, {"product": "CC1PNC(=N)C1(C)C", "barrier": 63.6, "error": 0.6}, {"product": "CC1P(N)N[C]C1(C)C", "barrier": 67.8, "error": 0.6}, {"product": "C.CC(C)(C#N)/C=P\\N", "barrier": 89.5, "error": 2.1, "type": "loss of methane"}, {"product": "CCC(C)(C)C#N.N=P", "barrier": 89.5, "error": 0.6}, {"product": "C.CC(C)(C#N)/C=P/N", "barrier": 89.7, "error": 2.1, "type": "loss of methane"}]}
{"reactant": "C/N=N\\C(C)OC(C)=O", "reactions_kcal_mol": [{"product": "CC(=O)O.C[C]/N=N/C", "barrier": 39.2, "error": 0.7, "type": "loss of acetic acid"}]}